Isomers, calculated energies in kcal/mol (gas phase, no zero-point energy; best shapes found; from a machine-learned potential)

| isomer | energy |
|---|---|
| C/N=C(N)/C(C)=C(/C)Br | 0.0 |
| C=C(Br)/C(C)=C(/N)NC | 8.5 ± 0.6 |
| CC1=C(N)N(C)C1(C)Br | 14.8 ± 0.7 |

| isomer | energy |
|---|---|
| CNC1CPC1(C)C | 0.0 |
| C=C(NC)C(C)(C)P | 2.5 ± 0.6 |
| CNC1(C)PC1(C)C | 3.6 ± 0.6 |
| C/N=C(/C)C(C)(C)P | 5.4 ± 0.6 |

| isomer | energy |
|---|---|
| [O-][N+]#C/C=C\C=C\[SiH3] | 0.0 |
| O=NC#CC/C=C/[SiH3] | 35.1 ± 0.6 |
| ON=C=C1C/C1=C/[SiH3] | 37.4 ± 0.6 |
| O=N/C=C1\CC1C=[SiH2] | 46.6 ± 2.1 |
| [SiH3][C@@H]1ON=C=C2C[C@H]21 | 57.4 ± 0.6 |

| isomer | energy |
|---|---|
| C=N/C(=C\C(=C)CCl)CO | 0.0 |
| C=N[C@@H]1CO[C@]12C[C@@H]2CCl | 18.7 ± 0.7 |
| ClCC1=C(C2COCN2)C1 | 23.8 ± 0.7 |
| C=NC(CO)C1=C(CCl)C1 | 30.9 ± 0.7 |
| CN1[C@@H](CO)[C@@]12C/C2=C\Cl | 37.3 ± 0.7 |

| isomer | energy |
|---|---|
| C#CC(=S)/C(S)=C(/C)Cl | 0.0 |
| C/C(Cl)=C1\SC=C=C1S | 10.3 ± 2.1 |
| CC1(Cl)C=C=C([S-])C1=[SH+] | 19.8 ± 2.1 |
| C=C1[S+]=C1/C([S-])=C(/C)Cl | 20.9 ± 2.1 |
| C#C[C@@]1(S)C(=S)[C@@]1(C)Cl | 21.6 ± 0.7 |

| isomer | energy |
|---|---|
| C=CC(Br)C=C=S | 0.0 |
| C=C1S[C@H]2[C@@H](Br)[C@@H]12 | 8.1 ± 0.5 |
| C#CSC(=C)CBr | 15.0 ± 0.5 |
| C#CS/C=C\CBr | 15.4 ± 0.5 |
| C#CS[C@@H]1C[C@@H]1Br | 25.2 ± 0.5 |